Loss of ketene, calculated barrier and reaction energy (gas phase, no zero-point energy; products apart; closed-shell steps only; ±0.03 eV)

(barrier, reaction energy; eV)
CC(=O)N=C=CCCO → C=C=O.N#CCCCO: 2.25, +0.19
CC(=O)[C@@]1(F)N=C[C@@H]1C → C=C=O.CC1CN=C1F: 3.28, +1.01
C=C(O)OC(C)(F)F → C=C=O.CC(O)(F)F: 2.07, +0.24
CC(=O)N(C=O)C(C)=S → C=C=O.CC(=S)/N=C/O: 1.97, +1.57
CO[C@@H]1CCC[C@@]1(Cl)C(C)=O → C=C=O.CO[C@@H]1CCC[C@@H]1Cl: 3.91, +1.28
CC(=O)CC(C)CSN → C=C=O.CC(C)CSN: 4.05, +1.36
C=CC(C(C)=O)[Si]1(C)CC1 → C=C=O.C=CC[Si]1(C)CC1: 3.86, +1.29
C=C(O)OC1CCN1O → C=C=O.OC1CCN1O: 2.41, +0.51